Calculated barriers for different R in [R]CCl with phosphaethene (gas phase, no zero-point energy; relative to separate molecules; closed-shell steps only; lowest routes found; from a machine-learned potential, ±0.4 kcal/mol)

R = mercapto: C=P.SCCl → SCCPCl

R,barrier / kcal/mol,reaction energy / kcal/mol
methylthio,39.9,-44.2
methoxy,40.1,-41.8
hydroxy,42.6,-41.2
mercapto,45.4,-45.7
fluoro,53.7,-45.1
bromo,54.5,-48.5
cyclobutyl,58.1,-42.6